Substituent effects on [R]COP(C)(=O)OC (loss of formaldehyde), computed (gas phase, no zero-point energy; closed-shell steps only; lowest routes found; machine-learned potential, ±0.7 kcal/mol)

R = cyclobutyl: COP(C)(=O)OCC1CCC1 → C=O.C[PH](=O)OCC1CCC1

barrier, kcal/mol
COP(C)(=O)OCCl → C=O.C[PH](=O)OCCl: 95
COP(C)(=O)OC → C=O.CO[PH](C)=O: 96
COP(C)(=O)OCc1cccs1 → C=O.C[PH](=O)OCc1cccs1: 97
COP(C)(=O)OCC1CC1 → C=O.C[PH](=O)OCC1CC1: 98
CCCOP(C)(=O)OC → C=O.CCCO[PH](C)=O: 99
CC#CCOP(C)(=O)OC → C=O.CC#CCO[PH](C)=O: 99
COP(C)(=O)OCC1CCC1 → C=O.C[PH](=O)OCC1CCC1: 100
COP(C)(=O)OCCCO → C=O.C[PH](=O)OCCCO: 100
COCCOP(C)(=O)OC → C=O.COCCO[PH](C)=O: 101
COP(C)(=O)OCc1ccco1 → C=O.C[PH](=O)OCc1ccco1: 101